Loss of formaldehyde, calculated (electronic energies, gas phase; closed-shell steps only; ±0.5 kcal/mol)

(barrier; kcal/mol)
C/C=C(\F)SCO>>C=O.CCC(F)=S  32.2
C=NOCO>>C=O.C=[NH+][O-]  26.3
C=CC#[N+]COC>>C=CC#[N+]C.C=O  59.1
C=C(C#N)OC>>C=C=C=N.C=O  75.5
C=CC#[N+]COC>>C=CC=[N+]=C.C=O  29.5
C=C1NCC=NC1CO>>C=O.CC1=CN=CCN1  33.9